Calculated relative energies of isomers, kcal/mol (gas phase, electronic energies; best shapes found; from a machine-learned potential)

isomer,energy
C1=CC2(CO2)OCN1,0.0
NCOC1=C=COC1,30.3 ± 0.6
C#CC1(OCN)CO1,33.7 ± 0.6

isomer,energy
COC(C)(Cl)PC,0.0
COC(CCl)PC,5.6 ± 0.5
CO[PH](C)=C(C)Cl,10.8 ± 0.5

isomer,energy
COC/C=C\C(C)=O,0.0
C=C/C(OC)=C(\C)O,4.2 ± 0.3
COCC=C=C(C)O,25.5 ± 0.3

isomer,energy
C#C[C@@]1(N)SCOC[C@@H]1N,0.0
C=C=C(N)C(N)COC=S,1.5 ± 0.7
C1OC[C@@H]2NC[C-]3[NH2+][C@@]32S1,32.8 ± 0.7

isomer,energy
C=C1OC(=O)/C1=N/C,0.0
CN1CC(=O)C1=C=O,14.7 ± 0.6
C/[N+](C#C[O-])=C/C=O,31.8 ± 0.6
C=NCC(=O)C#CO,33.1 ± 0.6
CN1C=C(O)C1=C=O,38.0 ± 0.6
C[N+]1=CC(=O)/C1=C\[O-],39.8 ± 0.6

isomer,energy
C[C@@H]1CC=CC[C@@]1(C)F,0.0
C=CCCC(C)(F)C=C,25.6 ± 0.6
C=CCCC(C)C(=C)F,26.8 ± 0.6

isomer,energy
C=C=c1sc(=S)o/c1=C/C,0.0
C=C=C1SC(=S)OC1C=C,5.2 ± 0.7
C#C[C@@]12SC(=S)O[C@@H]1[C@H]2C,14.1 ± 0.7
C#CC1(SC(O)=S)C=C1C,41.2 ± 0.7
C#CC1=C(C)C1OC(=S)S,44.5 ± 0.7
C[C@H]1C2=C=CSC(=S)O[C@@H]21,50.0 ± 0.7

isomer,energy
CN(C)CC(=O)C[Si](C)(C)C,0.0
CN(C)C/C(O)=C/[Si](C)(C)C,6.9 ± 0.8
[CH]N(C)CC(O)C[Si](C)(C)C,40.9 ± 0.8

isomer,energy
C=C1COCN1N,0.0
NN1[C]CCOC1,27.4 ± 0.5
C#CN(N)COC,39.1 ± 0.5
C=[C-][N+](=N)COC,56.6 ± 0.5

isomer,energy
C=C/C(F)=C/S,0.0
C/C=C(/F)C=S,0.9 ± 0.4
F[C@@]12CC[C@@H]1S2,10.0 ± 0.4
FC1=CCC1S,11.7 ± 0.4